Lowest calculated barriers found (electronic energies, gas phase; reactants and products apart; closed-shell steps only)

From B1CC=NC1.CC(Br)CS

| product | reaction energy (kcal/mol) | barrier (kcal/mol) |
|---|---|---|
| C/C=N\CBCC(Br)CS | -5 ± 1 | 32 ± 1 |

---

From CNCC(C)N

| product | reaction energy (kcal/mol) | barrier (kcal/mol) |
|---|---|---|
| C=CCNC.N | 18 ± 1 | 71 ± 1 |
| C/C=C/NC.N | 13 ± 1 | 78 ± 1 |
| C.CNCC=N | 17 ± 1 | 86 ± 2 |
| CNCC(C)=N.[H][H] | 27 ± 1 | 102 ± 1 |
| CC=N.CNC | 20 ± 1 | 105 ± 1 |

---

From C=C(C(C)C)N(C)N

| product | reaction energy (kcal/mol) | barrier (kcal/mol) |
|---|---|---|
| C/C(C(C)C)=[N+](\C)[NH-] | 11 ± 1 | 72 ± 1 |
| C=NC(=C)C(C)C.N | -9 ± 1 | 73 ± 1 |